Isomers by computed energy, kcal/mol (gas phase, electronic energies; best shapes found; machine-learned potential, ±0.6 kcal/mol)

| isomer | energy |
|---|---|
| F/C(Br)=C/C=S | 0.0 |
| F[C@@]1(Br)[C@@H]2S[C@@H]21 | 27.2 |
| F[C@@]12S[C@@H]1[C@H]2Br | 33.1 |

---

| isomer | energy |
|---|---|
| CN[C@@H](C)BN[C@H](O)CC=O | 0.0 |
| BN([C@@H](O)CC=O)[C@@H](C)NC | 11.9 |
| CNC(C)[BH2-][N+]12OC1CC2O | 93.5 |

---

| isomer | energy |
|---|---|
| CCC(=N)OC(=O)CS | 0.0 |
| CCC1NSCC(=O)O1 | 2.6 |
| CCC(=O)NSCC=O | 6.3 |
| C/C=C/NSCC(=O)O | 8.6 |
| CC[C@@H]1O[C@@]2(O)CSN12 | 37.8 |

---

| isomer | energy |
|---|---|
| C[C@@H](Cl)C1=NCC[C@@H]1O | 0.0 |
| C[C@@H](Cl)[C@]12CCCN1O2 | 36.8 |
| CC(Cl)C1=CCCN1O | 37.5 |
| C/C=C\C(=N\O)C(C)Cl | 40.2 |
| CC/C=C(\N=O)C(C)Cl | 53.4 |

---

| isomer | energy |
|---|---|
| CCC1=C(F)C=CC1 | 0.0 |
| CCC1C=CC(F)=C1 | 2.2 |
| CCC1C=CC=C1F | 2.9 |
| CCC1(F)C=CC=C1 | 4.0 |
| CCC1=CC=CC1F | 4.2 |

---

| isomer | energy |
|---|---|
| C/N=C/NC(Cl)C(C)=O | 0.0 |
| C/N=C\NC(Cl)C(C)=O | 6.6 |
| CNO[C@@]1(C)C=N[C@@H]1Cl | 65.0 |
| CN1O[C@@]2(C)[C@@H]1N[C@@H]2Cl | 66.1 |